Calculated relative energies of isomers, kcal/mol (gas phase, electronic energies; best shapes found; from a machine-learned potential, ±0.7 kcal/mol)

C=CC(=N)C#CC(=O)OC  0.0
COC(=O)C=C=C1C=CN1  18.7
COC(=O)C#CC1=CCN1  18.9
COC([O-])=C=C=C1CC=[NH+]1  42.9

C1=CCC2CCCN=C2C1  0.0
C[C@H]1CN=C2CC=CC[C@H]21  0.6
C=NC1=C(CC)CC=CC1  20.1
C/C=C1\CC=CC\C1=N\C  20.9
C=N[C@]12C[C@H]1C=C[C@H]2CC  35.0